Calculated reactions, lowest barriers found (gas phase, no zero-point energy; relative to separate molecules; products apart, ions in contact; closed-shell steps only; from a machine-learned potential)

Reactant: CC1(N=S)NO1.S=C1CON1
Product: CC1(N=S)ON1C(=S)CON
Barrier: 36.7 ± 2.1 kcal/mol
Reaction energy: -20.2 ± 2.1 kcal/mol

Reactant: OCCC1CSCS1
Product: [CH2-][S+]1SCC1CCO
Barrier: 69.5 ± 2.1 kcal/mol
Reaction energy: +43.7 ± 0.6 kcal/mol

Reactant: OCCC1CSCS1
Product: OC/C=C/CSCS
Barrier: 70.2 ± 0.6 kcal/mol
Reaction energy: +21.2 ± 0.6 kcal/mol

Reactant: OCCC1CSCS1
Product: C=CC1CSCS1.O
Barrier: 71.0 ± 0.6 kcal/mol
Reaction energy: +12.8 ± 0.6 kcal/mol

Reactant: OCCC1CSCS1
Product: OCC/C=C\SCS
Barrier: 72.4 ± 0.6 kcal/mol
Reaction energy: +20.0 ± 0.6 kcal/mol

Reactant: OCCC1CSCS1
Product: C=S.OCCC1CS1
Barrier: 73.9 ± 2.1 kcal/mol
Reaction energy: +41.8 ± 0.6 kcal/mol

Reactant: OCCC1CSCS1
Product: C1SS1.C=CCCO
Barrier: 74.1 ± 2.1 kcal/mol
Reaction energy: +36.7 ± 0.6 kcal/mol

Reactant: OCCC1CSCS1
Product: C=C(CCO)SCS
Barrier: 76.5 ± 0.6 kcal/mol
Reaction energy: +19.0 ± 0.6 kcal/mol

Reactant: OCCC1CSCS1
Product: O=CCC1CSCS1.[H][H]
Barrier: 92.9 ± 0.6 kcal/mol
Reaction energy: +26.4 ± 0.6 kcal/mol

Reactant: OCCC1CSCS1
Product: OCC1CSCSC1
Barrier: 93.0 ± 0.6 kcal/mol
Reaction energy: +2.8 ± 0.6 kcal/mol

Reactant: OCCC1CSCS1
Product: C=O.CC1CSCS1
Barrier: 94.2 ± 0.6 kcal/mol
Reaction energy: +19.2 ± 0.6 kcal/mol

Reactant: C=C1C=CC=N1.Cc1c(F)soc1=O
Product: C=C1C(=O)OS[C@@]1(F)[C@]1(C)C=CC=N1
Barrier: 29.3 ± 1.0 kcal/mol
Reaction energy: -13.5 ± 1.0 kcal/mol

Reactant: C=C1C=CC=N1.Cc1c(F)soc1=O
Product: C=C1C(=O)O[S+]=C1F.Cc1ccc[n-]1
Barrier: 36.6 ± 2.2 kcal/mol
Reaction energy: +35.2 ± 2.2 kcal/mol

Reactant: C=C1C=CC=N1.Cc1c(F)soc1=O
Product: C=C1C(=O)OSC1(F)Cc1ccc[nH]1
Barrier: 37.7 ± 2.3 kcal/mol
Reaction energy: -30.6 ± 1.0 kcal/mol

Reactant: C=C1C=CC=N1.Cc1c(F)soc1=O
Product: C[C@@]12CC3=C[C@@H](C=N3)[C@]1(F)SOC2=O
Barrier: 44.3 ± 1.0 kcal/mol
Reaction energy: +20.9 ± 1.0 kcal/mol

Reactant: C=C1C=CC=N1.Cc1c(F)soc1=O
Product: CC1=C(F)SO[C@@]12CC1=N[C@H](C=C1)O2
Barrier: 63.2 ± 1.0 kcal/mol
Reaction energy: +59.1 ± 1.0 kcal/mol

Reactant: C=C1C=CC=N1.Cc1c(F)soc1=O
Product: CC1=C(F)SO[C@@]12CC1=C[C@@H](C=N1)O2
Barrier: 69.0 ± 1.0 kcal/mol
Reaction energy: +63.3 ± 1.0 kcal/mol

Reactant: CC[C@@H]1[C@H](C)CC[C@@H]1N
Product: CC[C@H]1C=CC[C@H]1C.N
Barrier: 71.7 ± 0.6 kcal/mol
Reaction energy: +13.4 ± 0.6 kcal/mol

Reactant: CC[C@@H]1[C@H](C)CC[C@@H]1N
Product: CCCC(C)CCC=N
Barrier: 98.0 ± 0.6 kcal/mol
Reaction energy: +11.6 ± 0.6 kcal/mol

Reactant: CC[C@@H]1[C@H](C)CC[C@@H]1N
Product: CC[C@@H](C)[C@H](C=N)CC
Barrier: 98.8 ± 0.6 kcal/mol
Reaction energy: +11.2 ± 0.6 kcal/mol

Reactant: C/N=c1/oc(Cl)cs1.O=CC1NO1
Product: C=N[C@@]1(OC[C@H]2NO2)OC(Cl)=CS1
Barrier: 40.8 ± 0.9 kcal/mol
Reaction energy: -0.7 ± 0.9 kcal/mol

Reactant: CC1=C(C#CN)CCCC1
Product: C=C1CCCCC1=C=CN
Barrier: 45.9 ± 0.7 kcal/mol
Reaction energy: +2.8 ± 0.7 kcal/mol

Reactant: CC1=C(C#CN)CCCC1
Product: CC1=C(C=C=N)CCCC1
Barrier: 71.0 ± 0.7 kcal/mol
Reaction energy: -10.9 ± 0.7 kcal/mol

Reactant: CC1=C(C#CN)CCCC1
Product: CC1CCCCC1=C=C=N
Barrier: 72.7 ± 0.7 kcal/mol
Reaction energy: +3.1 ± 0.7 kcal/mol

Reactant: C/C=C1/CC(F)C(=N)CP1
Product: C/C=C1/C[C@@H](F)[C@]2(N)CP12
Barrier: 52.6 ± 2.1 kcal/mol
Reaction energy: +3.5 ± 0.7 kcal/mol

Reactant: C/C=C1/CC(F)C(=N)CP1
Product: C[C@@H]1[C@H]2C[C@@]12PCC#N.F
Barrier: 99.5 ± 0.7 kcal/mol
Reaction energy: +39.9 ± 0.7 kcal/mol

Reactant: C/C=C1/CC(F)C(=N)CP1
Product: C/C=C(/CC(F)C#N)PC
Barrier: 110.0 ± 2.1 kcal/mol
Reaction energy: +12.1 ± 0.7 kcal/mol

Reactant: C/C=C1/CC(F)C(=N)CP1
Product: C/C=C(/CCF)PC=C=N
Barrier: 110.5 ± 0.7 kcal/mol
Reaction energy: +31.1 ± 0.7 kcal/mol

Reactant: C=CC1=C(N)C(=O)[SiH2]O1
Product: C/C=C1/O[SiH2]C(=O)C1=N
Barrier: 37.2 ± 0.6 kcal/mol
Reaction energy: +8.0 ± 0.6 kcal/mol

Reactant: C=CC1=C(N)C(=O)[SiH2]O1
Product: C=CC(=O)/C(N)=C1/O[SiH2]1
Barrier: 54.4 ± 0.7 kcal/mol
Reaction energy: +36.8 ± 0.6 kcal/mol

Reactant: C=CC1=C(N)C(=O)[SiH2]O1
Product: C/C=C1\O[SiH]=C([O-])C1=[NH2+]
Barrier: 62.8 ± 0.7 kcal/mol
Reaction energy: +27.8 ± 2.1 kcal/mol

Reactant: C=CC1=C(N)C(=O)[SiH2]O1
Product: NC12CC=C1O[SiH2]C2=O
Barrier: 63.2 ± 0.6 kcal/mol
Reaction energy: +29.0 ± 0.6 kcal/mol

Reactant: C=CC1=C(N)C(=O)[SiH2]O1
Product: N[C@@]12C(=O)[SiH2]C[C@@H]1C2=O
Barrier: 67.1 ± 0.6 kcal/mol
Reaction energy: +44.5 ± 0.6 kcal/mol

Reactant: C=CC1=C(N)C(=O)[SiH2]O1
Product: C=Cc1o[siH]c(O)c1N
Barrier: 76.4 ± 0.7 kcal/mol
Reaction energy: +23.1 ± 0.6 kcal/mol

Reactant: C=CC1=C(N)C(=O)[SiH2]O1
Product: C=CC1O[SiH]=C([O-])C1=[NH2+]
Barrier: 76.9 ± 2.1 kcal/mol
Reaction energy: +37.5 ± 2.1 kcal/mol